Easiest reactions found, calculated (gas phase, no zero-point energy; relative to separate molecules; products apart, ions in contact; closed-shell steps only; from a machine-learned potential)

**C=C(C)OC(F)(F)F.O=COO**
* CC1(OC(F)(F)F)CO1.O=CO, activation energy 0.83 ± 0.04 eV; reaction energy -2.19 ± 0.04 eV
* C=C(CC(O)OO)OC(F)(F)F, activation energy 1.62 ± 0.04 eV; reaction energy -0.09 ± 0.04 eV  (addition)


**C=C/C=C\CCl.CO**
* C=CCC(CCl)OC, activation energy 2.32 ± 0.02 eV; reaction energy -0.64 ± 0.02 eV  (addition)


**C=CC.NN**
* CC(C)NN, activation energy 2.10 ± 0.02 eV; reaction energy -0.99 ± 0.02 eV  (addition)
* CCCNN, activation energy 2.36 ± 0.02 eV; reaction energy -0.85 ± 0.02 eV  (addition)
* C/C=C/NN.[H][H], activation energy 3.67 ± 0.02 eV; reaction energy +0.47 ± 0.02 eV


**C=C(C)COC.O=[O+][O-]**
* COCC1(C)COOO1, activation energy 0.14 ± 0.02 eV; reaction energy -2.54 ± 0.02 eV  ([3+2] cycloaddition)
* C=C(C)C(OC)OOO, activation energy 0.63 ± 0.09 eV; reaction energy -2.20 ± 0.02 eV  (addition)
* C=C(C)COCOOO, activation energy 0.82 ± 0.09 eV; reaction energy -2.11 ± 0.02 eV  (addition)


**[O-]/C(F)=N/CO**
* O=C(F)NC[O-], activation energy 1.25 ± 0.02 eV; reaction energy +0.39 ± 0.02 eV  ([1,3] hydrogen shift)
* C=O.N=C=O.[F-], activation energy 2.10 ± 0.02 eV; reaction energy +0.82 ± 0.02 eV
* O=C=NCF.[OH-], activation energy 2.30 ± 0.02 eV; reaction energy +1.75 ± 0.02 eV  (loss of hydroxide)


**O/N=C1/CC1S**
* C=C(C=S)[N-][OH2+], activation energy 1.51 ± 0.09 eV; reaction energy +1.43 ± 0.02 eV
* N#CCC=S.O, activation energy 1.57 ± 0.02 eV; reaction energy -2.19 ± 0.02 eV  (loss of water)
* O=NC1=CC1.S, activation energy 2.90 ± 0.02 eV; reaction energy +2.32 ± 0.02 eV  (loss of hydrogen sulfide)